Computed reactions and their energies (electronic energies, gas phase; products apart; closed-shell steps only; ±1.8 kJ/mol)

Start: CCC(C)[SiH2]Br

| product | reaction energy (kJ/mol) |
|---|---|
| Br.CCC(C)=[SiH2] | +306 |
| C=C[SiH2]Br.CC | +97 |
| CC([SiH3])CCBr | +149 |
| C=C.CC[SiH2]Br | +103 |